Easiest reactions found, calculated (gas phase, electronic energies; ±0.03 eV)

C=C(/N=C\S)/C(C)=N/CO

| product | barrier (eV) | reaction energy (eV) | kind |
|---|---|---|---|
| CC(=N\C=S)/C(C)=N/CO | 0.97 | -0.33 | [1,5] hydrogen shift |